Computed reactions and their energies (electronic energies, gas phase; reactants and products apart; ±0.02 eV)

From CPC(C)C(=O)C=O

| product | reaction energy (eV) |
|---|---|
| C/C=C(/O)C=O.C=P | 1.44 |
| C[C@H]1C(=O)[C@@H](O)P1C | -0.18 |
| CC1C(=O)COP1C | -0.96 |
| C/C=P\C.O=CC=O | 1.44 |
| CC1PCO/C1=C\O | 0.43 |
| C[C@H]1PC[C@@H](O)C1=O | -0.48 |

* * *

From C=CC(=C)OC.CC(=O)OO

| product | reaction energy (eV) |
|---|---|
| C=CC1(OC)CO1.CC(=O)O | -1.98 |
| C=C(OC)C1CO1.CC(=O)O | -1.87 |

* * *

From N/C(Br)=C(\O)Cl

| product | reaction energy (eV) |
|---|---|
| Br.N=C=C(O)Cl | 1.51 |
| Cl.NC(Br)=C=O | 0.89 |
| N=C(Br)C(=O)Cl.[H][H] | 0.80 |